Isomers, calculated energies in kJ/mol (gas phase, electronic energies; best shapes found; ±2 kJ/mol)

CC[C@H]1OCC[C@@H]1Br  0
C=C[C@H](Br)[C@H](O)CC  33
CC[C@H]1O[C@@H](C)[C@@H]1Br  57
CC[C@H]1O[C@H](C)[C@@H]1Br  61